Easiest reactions found, calculated (gas phase, electronic energies; reactants and products apart; closed-shell steps only; from a machine-learned potential)

reactant: C/C=N/[C@@H]([C@@H](C)O)[C@@H](C)SC
product: CS[C@H](C)[C@H]1N[C@H](C)O[C@@H]1C
barrier: 62 ± 1 kcal/mol
reaction energy: -6 ± 1 kcal/mol

reactant: C/C=N/[C@@H]([C@@H](C)O)[C@@H](C)SC
product: C=C[C@H](/N=C/C)[C@@H](C)SC.O
barrier: 75 ± 1 kcal/mol
reaction energy: 18 ± 1 kcal/mol

reactant: C/C=N/[C@@H]([C@@H](C)O)[C@@H](C)SC
product: C/C=N/C(=C/C)C(C)SC.O
barrier: 80 ± 1 kcal/mol
reaction energy: 13 ± 1 kcal/mol

reactant: C/C=N/[C@@H]([C@@H](C)O)[C@@H](C)SC
product: C/C=N/CC(C)SC.CC=O
barrier: 98 ± 1 kcal/mol
reaction energy: 16 ± 1 kcal/mol

reactant: C=C[C@@]1([C@@](C)(F)N(N)[SiH3])NP1
product: C=C[C-]([NH+]=P)C(C)(F)N(N)[SiH3]
barrier: 27 ± 2 kcal/mol
reaction energy: 4 ± 1 kcal/mol

reactant: C=C[C@@]1([C@@](C)(F)N(N)[SiH3])NP1
product: C[C@@H]1P2N[C@]12[C@@](C)(F)N(N)[SiH3]
barrier: 49 ± 1 kcal/mol
reaction energy: 2 ± 1 kcal/mol

reactant: C=C[C@@]1([C@@](C)(F)N(N)[SiH3])NP1
product: C[C@H]1[SiH2]N(N)[C@](C)(F)[C@@]12NP2
barrier: 58 ± 1 kcal/mol
reaction energy: -26 ± 1 kcal/mol

reactant: C=C[C@@]1([C@@](C)(F)N(N)[SiH3])NP1
product: C[C@]1(F)N([SiH3])NCC[C@]12NP2
barrier: 60 ± 1 kcal/mol
reaction energy: -15 ± 1 kcal/mol

reactant: C=C[C@@]1([C@@](C)(F)N(N)[SiH3])NP1
product: C=C[C@@]1([C@@](C)(F)N[SiH2]N)NP1
barrier: 61 ± 1 kcal/mol
reaction energy: -57 ± 1 kcal/mol

reactant: C=C[C@@]1([C@@](C)(F)N(N)[SiH3])NP1
product: C/C=C1\NP1.C=C(F)N(N)[SiH3]
barrier: 73 ± 1 kcal/mol
reaction energy: 32 ± 1 kcal/mol

reactant: CC(=O)OCN=C=S.O
product: CC(=O)OC/N=C(\O)S
barrier: 40 ± 1 kcal/mol
reaction energy: -6 ± 1 kcal/mol

reactant: CC(=O)OCN=C=S.O
product: CC(=O)OCNC(O)=S
barrier: 40 ± 1 kcal/mol
reaction energy: -21 ± 1 kcal/mol

reactant: CC(=O)OCN=C=S.O
product: CC(=O)O.OCN=C=S
barrier: 40 ± 1 kcal/mol
reaction energy: 1 ± 1 kcal/mol

reactant: CC(=O)OCN=C=S.O
product: CC1(O)OCN=C1SO
barrier: 75 ± 1 kcal/mol
reaction energy: 18 ± 1 kcal/mol